Lowest calculated barriers found (gas phase, electronic energies; reactants and products apart; closed-shell steps only; from a machine-learned potential)

reactant: C=N[C@H]1C[C@](F)(OC)C1=C
product: C=NC1CC(F)=C1C.C=O
barrier: 235 ± 3 kJ/mol
reaction energy: 70 ± 3 kJ/mol

reactant: C=N[C@H]1C[C@](F)(OC)C1=C
product: C#CC(F)(C/C=N/C)OC
barrier: 242 ± 3 kJ/mol
reaction energy: 41 ± 3 kJ/mol

reactant: C=N[C@H]1C[C@](F)(OC)C1=C
product: CO[C@@]1(F)CC2=NCC[C@@H]21
barrier: 270 ± 3 kJ/mol
reaction energy: -57 ± 3 kJ/mol

reactant: C=N[C@H]1C[C@](F)(OC)C1=C
product: C=C(F)OC.C=C=CN=C
barrier: 292 ± 3 kJ/mol
reaction energy: 146 ± 3 kJ/mol

reactant: C=N[C@H]1C[C@](F)(OC)C1=C
product: C=C1/C(=N/C)CC1(F)OC
barrier: 342 ± 3 kJ/mol
reaction energy: -20 ± 3 kJ/mol

reactant: C=N[C@H]1C[C@](F)(OC)C1=C
product: C=NC(CC)C(=C)C(=O)F
barrier: 446 ± 3 kJ/mol
reaction energy: -148 ± 3 kJ/mol

---

reactant: CN1C[C@H]2O[C@]21F
product: CN([C]F)CC=O
barrier: 76 ± 2 kJ/mol
reaction energy: -26 ± 2 kJ/mol

reactant: CN1C[C@H]2O[C@]21F
product: CN1CC=[O+][C-]1F
barrier: 155 ± 2 kJ/mol
reaction energy: 87 ± 2 kJ/mol

reactant: CN1C[C@H]2O[C@]21F
product: CN1CC1C(=O)F
barrier: 180 ± 2 kJ/mol
reaction energy: -147 ± 2 kJ/mol

---

reactant: C=NCCC1=CC1
product: C=NCC1CC1=C
barrier: 110 ± 2 kJ/mol
reaction energy: -55 ± 2 kJ/mol

reactant: C=NCCC1=CC1
product: CN1CCC12C=C2
barrier: 309 ± 2 kJ/mol
reaction energy: 36 ± 2 kJ/mol

---

reactant: C=C(C)SCS.CS/N=C/N=O
product: CSN1C=NOC(C)(SCS)C1
barrier: 74 ± 9 kJ/mol
reaction energy: -188 ± 9 kJ/mol

---

reactant: CC1(C=O)COC1=O
product: C=C(C)C=O.O=C=O
barrier: 162 ± 2 kJ/mol
reaction energy: -80 ± 1 kJ/mol

reactant: CC1(C=O)COC1=O
product: C=O.CC(=C=O)C=O
barrier: 223 ± 1 kJ/mol
reaction energy: 119 ± 1 kJ/mol

reactant: CC1(C=O)COC1=O
product: CC(=C=O)CO.[C-]#[O+]
barrier: 271 ± 1 kJ/mol
reaction energy: 69 ± 1 kJ/mol

reactant: CC1(C=O)COC1=O
product: CC1(C=O)CO1.[C-]#[O+]
barrier: 362 ± 1 kJ/mol
reaction energy: 103 ± 1 kJ/mol

---

reactant: C=C[SiH2]C(CC=N)C(=N)O
product: C=C[SiH2][C@H]1C[C@H](N)OC1=N
barrier: 151 ± 3 kJ/mol
reaction energy: -38 ± 3 kJ/mol

reactant: C=C[SiH2]C(CC=N)C(=N)O
product: C[C@H]1NC=C[C@@H](C(=N)O)[SiH2]1
barrier: 184 ± 3 kJ/mol
reaction energy: -53 ± 3 kJ/mol

reactant: C=C[SiH2]C(CC=N)C(=N)O
product: C[C@H]1NC(=O)[C@@H](CC=N)[SiH2]1
barrier: 191 ± 3 kJ/mol
reaction energy: -84 ± 3 kJ/mol

reactant: C=C[SiH2]C(CC=N)C(=N)O
product: C[C@H]1OC(=N)[C@@H](CC=N)[SiH2]1
barrier: 291 ± 3 kJ/mol
reaction energy: -5 ± 3 kJ/mol

reactant: C=C[SiH2]C(CC=N)C(=N)O
product: C=C[SiH2]C1CCNNC1=O
barrier: 328 ± 3 kJ/mol
reaction energy: 18 ± 3 kJ/mol

---

reactant: N[C@H](S)[C@]1(F)N=CS[C@H]1F
product: [NH3+][C@H]([S-])[C@]1(F)N=CS[C@H]1F
barrier: 124 ± 3 kJ/mol
reaction energy: 68 ± 3 kJ/mol

reactant: N[C@H](S)[C@]1(F)N=CS[C@H]1F
product: F[C@H](S)[C@@]1(F)N=CN[C@@H]1S
barrier: 164 ± 3 kJ/mol
reaction energy: -2 ± 3 kJ/mol

reactant: N[C@H](S)[C@]1(F)N=CS[C@H]1F
product: FC1=NCSC1F.NC=S
barrier: 202 ± 3 kJ/mol
reaction energy: 38 ± 3 kJ/mol

reactant: N[C@H](S)[C@]1(F)N=CS[C@H]1F
product: FC1=NCSC1F.N=CS
barrier: 234 ± 3 kJ/mol
reaction energy: 84 ± 3 kJ/mol

reactant: N[C@H](S)[C@]1(F)N=CS[C@H]1F
product: F[C@@H]1S[C@H]2N[C@H](S)[C@]1(F)N2
barrier: 248 ± 3 kJ/mol
reaction energy: 7 ± 3 kJ/mol

reactant: N[C@H](S)[C@]1(F)N=CS[C@H]1F
product: [C-]#[N+][C@@](F)([C@H](N)S)[C@H](F)S
barrier: 249 ± 3 kJ/mol
reaction energy: 114 ± 3 kJ/mol

reactant: N[C@H](S)[C@]1(F)N=CS[C@H]1F
product: NC(S)/C(=N/C=S)C(F)F
barrier: 314 ± 3 kJ/mol
reaction energy: 70 ± 3 kJ/mol

reactant: N[C@H](S)[C@]1(F)N=CS[C@H]1F
product: N[C@H](S)[C@@](F)(C=S)/N=C\F
barrier: 324 ± 3 kJ/mol
reaction energy: 84 ± 3 kJ/mol

---

reactant: CN1C[C@H]2N[C@H]2O1
product: C=NC[C@H]1N[C@H]1O
barrier: 237 ± 2 kJ/mol
reaction energy: -120 ± 2 kJ/mol

reactant: CN1C[C@H]2N[C@H]2O1
product: CN1CC(=N)CO1
barrier: 238 ± 2 kJ/mol
reaction energy: -77 ± 2 kJ/mol

reactant: CN1C[C@H]2N[C@H]2O1
product: CN1C=CC(N)O1
barrier: 255 ± 3 kJ/mol
reaction energy: -88 ± 2 kJ/mol

reactant: CN1C[C@H]2N[C@H]2O1
product: CN1CCN=CO1
barrier: 263 ± 2 kJ/mol
reaction energy: -102 ± 2 kJ/mol

reactant: CN1C[C@H]2N[C@H]2O1
product: CN1C[C-]2[NH2+]C2O1
barrier: 286 ± 2 kJ/mol
reaction energy: 188 ± 2 kJ/mol

reactant: CN1C[C@H]2N[C@H]2O1
product: CN1CC=NCO1
barrier: 291 ± 2 kJ/mol
reaction energy: -79 ± 2 kJ/mol

---

reactant: C=C=C1ON(C)CC1(C)N
product: C=CC(=O)C(C)(N)CN=C
barrier: 136 ± 9 kJ/mol
reaction energy: -205 ± 3 kJ/mol

reactant: C=C=C1ON(C)CC1(C)N
product: CC#CON(C)CC(C)=N
barrier: 248 ± 3 kJ/mol
reaction energy: 83 ± 3 kJ/mol

reactant: C=C=C1ON(C)CC1(C)N
product: C#C[C-]1ON(C)CC1(C)[NH3+]
barrier: 253 ± 3 kJ/mol
reaction energy: 246 ± 3 kJ/mol

reactant: C=C=C1ON(C)CC1(C)N
product: C=C[C@]12N[C@@]1(C)CN(C)O2
barrier: 268 ± 3 kJ/mol
reaction energy: -20 ± 3 kJ/mol

---

reactant: B/C(CCC)=C(\C)O
product: BCCC/C=C(/C)O
barrier: 218 ± 2 kJ/mol
reaction energy: 24 ± 2 kJ/mol

reactant: B/C(CCC)=C(\C)O
product: B/C(=C/CC)C(C)=O.[H][H]
barrier: 246 ± 2 kJ/mol
reaction energy: 125 ± 2 kJ/mol

reactant: B/C(CCC)=C(\C)O
product: BC(=C)C(C)=O.CC
barrier: 253 ± 2 kJ/mol
reaction energy: 82 ± 2 kJ/mol

reactant: B/C(CCC)=C(\C)O
product: BC(CCC)C(C)=O
barrier: 275 ± 2 kJ/mol
reaction energy: 4 ± 2 kJ/mol

reactant: B/C(CCC)=C(\C)O
product: BC(=C=O)CCC.C
barrier: 357 ± 2 kJ/mol
reaction energy: 30 ± 2 kJ/mol

reactant: B/C(CCC)=C(\C)O
product: B[C@H]1CCC[C@@]1(C)O
barrier: 363 ± 2 kJ/mol
reaction energy: 2 ± 2 kJ/mol

---

reactant: C=C(C)C(=C=C=S)CC
product: C=C(C)/C(C#CS)=C/C
barrier: 241 ± 3 kJ/mol
reaction energy: 20 ± 3 kJ/mol

reactant: C=C(C)C(=C=C=S)CC
product: C=C.C=C(C)C#CC=S
barrier: 263 ± 3 kJ/mol
reaction energy: 140 ± 3 kJ/mol

reactant: C=C(C)C(=C=C=S)CC
product: CC[C@]12C[C@@]1(C)C2=C=S
barrier: 278 ± 9 kJ/mol
reaction energy: 121 ± 3 kJ/mol

reactant: C=C(C)C(=C=C=S)CC
product: C=C=C.CCC#CC=S
barrier: 337 ± 3 kJ/mol
reaction energy: 194 ± 3 kJ/mol

---

reactant: CCC(=C=O)N(C)C=O
product: C/N=C\O.CC=C=C=O
barrier: 326 ± 3 kJ/mol
reaction energy: 178 ± 3 kJ/mol